Computed reactions, easiest found (gas phase, no zero-point energy; products apart; closed-shell steps only)

{"reactant": "C=C1CC(CO)C1=S", "reactions_kj_mol": [{"product": "C=C1CC=C1S.C=O", "barrier": 180, "reaction_energy": 121, "error": 2, "type": "loss of formaldehyde"}, {"product": "C=C1CC(CO)=C1S", "barrier": 239, "reaction_energy": 29, "error": 2}, {"product": "CC(=C=S)C/C=C/O", "barrier": 254, "reaction_energy": 1, "error": 2}, {"product": "C=C(C=S)C/C=C/O", "barrier": 263, "reaction_energy": -13, "error": 2}, {"product": "C[C@@]12C[C@@H](CO1)C2=S", "barrier": 315, "reaction_energy": 9, "error": 2}, {"product": "C=C(C=S)CCC=O", "barrier": 337, "reaction_energy": -50, "error": 9}, {"product": "OC[C@@H]1C(=S)[C@H]2C[C@@H]12", "barrier": 348, "reaction_energy": 40, "error": 9}, {"product": "C=C1CCC1=S.C=O", "barrier": 387, "reaction_energy": 92, "error": 2, "type": "loss of formaldehyde"}]}

* * *

{"reactant": "CC1=CNNC(C)C1=C(C)C", "reactions_kj_mol": [{"product": "CC(C)=C=C(C)C=N.CC=N", "barrier": 201, "reaction_energy": 60, "error": 3, "type": "retro-[4+2] cycloaddition"}, {"product": "C=C(C)C1=C(C)CNNC1C", "barrier": 310, "reaction_energy": 1, "error": 3, "type": "[1,5] hydrogen shift"}, {"product": "CC1=CNN[C@@H](C)[C@]12C[C@H]2C", "barrier": 320, "reaction_energy": 31, "error": 3}]}

* * *

{"reactant": "N#CC1=C2CCC2S1", "reactions_kj_mol": [{"product": "N#CC(=S)C1=CCC1", "barrier": 85, "reaction_energy": -74, "error": 2, "type": "ring opening"}, {"product": "N=C=C1SC2CC=C12", "barrier": 292, "reaction_energy": 142, "error": 3, "type": "[1,5] hydrogen shift"}]}

* * *

{"reactant": "CN/N=C(C)/C=N/O", "reactions_kj_mol": [{"product": "CN/N=C(\\C)C#N.O", "barrier": 267, "reaction_energy": -108, "error": 3, "type": "loss of water"}, {"product": "CNNC(C)=C=NO", "barrier": 286, "reaction_energy": 135, "error": 2, "type": "[1,3] hydrogen shift"}, {"product": "CN/N=C(\\C)CN=O", "barrier": 326, "reaction_energy": 86, "error": 2, "type": "[1,3] hydrogen shift"}, {"product": "C.C=C(/C=N/O)N=N", "barrier": 345, "reaction_energy": 120, "error": 9, "type": "loss of methane"}]}

* * *

{"reactant": "CCC(CC)=NN=S", "reactions_kj_mol": [{"product": "C/C=C(CC)\\N=N/S", "barrier": 128, "reaction_energy": -6, "error": 2, "type": "[1,5] hydrogen shift"}, {"product": "C/C=C(CC)\\N=[NH+]\\[S-]", "barrier": 139, "reaction_energy": 15, "error": 2, "type": "[1,4] hydrogen shift"}, {"product": "C/C=C(/CC)NN=S", "barrier": 282, "reaction_energy": -23, "error": 2, "type": "[1,3] hydrogen shift"}, {"product": "C=C(CC)/N=N/SC", "barrier": 339, "reaction_energy": -19, "error": 9, "type": "[1,5] shift of a group"}]}

* * *

{"reactant": "CCN1O[C@@H]1[C@H](C)Cl", "reactions_kj_mol": [{"product": "CCNC(=O)C(C)Cl", "barrier": 172, "reaction_energy": -278, "error": 9}, {"product": "C/C=N/[C@H](O)[C@H](C)Cl", "barrier": 202, "reaction_energy": -192, "error": 2}, {"product": "C/C=N\\[C@H](O)[C@H](C)Cl", "barrier": 221, "reaction_energy": -172, "error": 2}, {"product": "C=CC1ON1CC.Cl", "barrier": 257, "reaction_energy": 86, "error": 2, "type": "loss of hydrogen chloride"}, {"product": "CCN(O)/C=C(\\C)Cl", "barrier": 294, "reaction_energy": -7, "error": 2}]}